Calculated barriers for different R in [R]COC(=O)OC with phosphaethene (electronic energies, gas phase; relative to separate molecules; closed-shell steps only; lowest routes found; from a machine-learned potential)

R = methoxymethyl: C=P.COCCOC(=O)OC → COCCCPOC(=O)OC

R,barrier / kcal/mol,reaction energy / kcal/mol
difluoromethyl,63.3 ± 2.1,-43.2 ± 0.8
trifluoromethoxy,62.3 ± 0.9,-40.2 ± 0.9
methoxymethyl,62.4 ± 0.8,-41.4 ± 0.8
bromo,58.2 ± 0.7,-44.0 ± 0.6
H,59.2 ± 0.6,-42.7 ± 0.6